Isomers, calculated energies in kcal/mol (gas phase, electronic energies; best shapes found; machine-learned potential, ±0.7 kcal/mol)

| isomer | energy |
|---|---|
| C/C=C/CCC(F)Br | 0 |
| CC/C=C/CC(F)Br | 1 |
| FC(Br)CCC1CC1 | 8 |

| isomer | energy |
|---|---|
| C=C1CCNC1(C)C#CC | 0 |
| C=C1CCN2/C(=C/C)C12C | 2 |
| C=NC(C)(C#CC)C(=C)C | 13 |
| C=C=C1[C@]2(C)CCN[C@]12C | 14 |
| C#CCCNC(C)=C=CC | 27 |